Calculated reaction energies (electronic energies, gas phase; products apart; ±3 kJ/mol)

C/N=C(/[NH:1]C)[S:2][CH:3](F)[OH:4] → C/N=C(/[NH2+:1]C)[S-:2].F[CH:3]=[O:4] (fragmentation): broken S2–C3, O4–H5; formed N1–H5; reaction energy +67 kJ/mol

CN/C(=[N:1]/C)[S:2][CH:3](F)[OH:4] → CNC([NH:1]C)=[S:2].F[CH:3]=[O:4] (fragmentation): broken S2–C3, O4–H5; formed N1–H5; reaction energy -35 kJ/mol

C/N=C(/NC)S[CH:1]([OH:2])[F:3] → C/N=C(/NC)S[CH:1]=[O:2].[FH:3] (loss of hydrogen fluoride): broken C1–F3, O2–H4; formed F3–H4; reaction energy +23 kJ/mol

C/N=[C:1](/[NH:2]C)[S:3]C(O)F → CN=[C:1]=[N:2]C.OC(F)[SH:3] (fragmentation): broken C1–S3, N2–H4; formed S3–H4; reaction energy +103 kJ/mol

C/N=C(/NC)[S:1][CH:2](F)[OH:3] → C/N=C(/NC)[SH:1].F[CH:2]=[O:3] (fragmentation): broken S1–C2, O3–H4; formed S1–H4; reaction energy +23 kJ/mol